Calculated reaction path (gas phase, no zero-point energy; ±0.7 kcal/mol)

CC[C@@]1(N)OCC[C@@H]1C → CCC(=N)C(C)CCO

Reactant (Å):
C -0.180 -2.180 1.833
C -0.830 -1.149 0.919
C 0.159 -0.201 0.257
N 0.912 0.501 1.272
O 1.017 -0.995 -0.593
C 1.194 -0.364 -1.861
C 0.595 1.026 -1.730
C -0.512 0.786 -0.709
C -1.091 2.040 -0.082
H 0.587 -2.736 1.296
H -0.923 -2.888 2.196
H 0.273 -1.714 2.708
H -1.369 -1.660 0.122
H -1.551 -0.552 1.482
H 1.451 -0.167 1.805
H 1.581 1.125 0.839
H 0.668 -0.943 -2.624
H 2.256 -0.359 -2.105
H 1.326 1.735 -1.332
H 0.229 1.420 -2.676
H -1.310 0.228 -1.206
H -1.601 2.636 -0.838
H -1.808 1.798 0.701
H -0.310 2.651 0.365

Transition state (Å), 49.9 kcal/mol above it:
C -0.145 -2.109 1.938
C -0.846 -1.121 1.021
C 0.038 -0.047 0.458
N 1.059 0.500 1.153
O 1.407 -0.896 -0.672
C 1.295 -0.242 -1.915
C 0.594 1.086 -1.663
C -0.531 0.768 -0.684
C -1.221 2.017 -0.142
H 0.701 -2.563 1.422
H -0.833 -2.898 2.236
H 0.218 -1.636 2.850
H -1.308 -1.645 0.185
H -1.656 -0.610 1.553
H 1.225 -0.015 2.011
H 1.736 -0.048 0.252
H 0.705 -0.865 -2.596
H 2.283 -0.103 -2.360
H 1.280 1.797 -1.202
H 0.204 1.533 -2.579
H -1.266 0.142 -1.197
H -1.651 2.592 -0.961
H -2.025 1.763 0.549
H -0.499 2.639 0.385

Product (Å), at 8.1 kcal/mol:
C -0.445 -1.705 2.500
C -0.837 -1.122 1.155
C 0.066 -0.035 0.630
N 1.162 0.343 1.159
O 1.695 -1.211 -1.463
C 1.250 -0.178 -2.329
C 0.685 1.022 -1.591
C -0.433 0.668 -0.617
C -1.185 1.927 -0.179
H 0.545 -2.159 2.464
H -1.148 -2.481 2.796
H -0.442 -0.942 3.278
H -0.850 -1.903 0.390
H -1.855 -0.726 1.190
H 1.346 -0.174 2.016
H 2.131 -0.791 -0.716
H 0.480 -0.630 -2.957
H 2.063 0.145 -2.987
H 1.479 1.531 -1.040
H 0.305 1.727 -2.334
H -1.137 -0.004 -1.119
H -1.655 2.410 -1.035
H -1.964 1.699 0.550
H -0.490 2.629 0.279

Changing bonds at start, saddle and product (Å; atoms numbered as listed): C3–O5 1.44, 1.97, 2.90; N4–H16 1.01, 1.25, 2.40; O5–H16 2.62, 1.30, 0.96


C/N=N/[C@H](C)/N=N/[C@H](C)N → CN/N=C(C)\N=N\C(C)N ([1,3] hydrogen shift)

Reactant (Å):
C 3.460 -0.498 -0.678
N 2.202 -0.165 -1.339
N 1.506 0.608 -0.667
C 0.249 0.947 -1.335
C 0.151 2.453 -1.462
N -0.920 0.472 -0.574
N -0.659 -0.436 0.225
C -1.860 -0.878 0.962
C -1.580 -0.692 2.438
N -2.028 -2.286 0.662
H 4.273 -0.232 -1.350
H 3.560 0.018 0.277
H 3.481 -1.576 -0.537
H 0.197 0.456 -2.309
H -0.799 2.723 -1.916
H 0.215 2.910 -0.477
H 0.964 2.832 -2.078
H -2.698 -0.250 0.642
H -1.383 0.356 2.658
H -2.440 -1.012 3.026
H -0.713 -1.284 2.721
H -2.424 -2.412 -0.259
H -2.656 -2.713 1.329

Transition state (Å), 59.7 kcal/mol above it:
C 2.955 -0.811 -0.662
N 1.899 0.042 -1.186
N 1.606 1.125 -0.625
C 0.288 1.362 -1.164
C -0.067 2.790 -1.448
N -0.720 0.677 -0.441
N -0.398 -0.274 0.308
C -1.578 -0.908 0.911
C -1.447 -0.845 2.418
N -1.579 -2.297 0.478
H 3.601 -1.111 -1.483
H 3.505 -0.266 0.099
H 2.481 -1.688 -0.228
H 0.872 0.097 -1.891
H -1.079 2.826 -1.845
H -0.034 3.406 -0.547
H 0.610 3.221 -2.184
H -2.461 -0.348 0.584
H -1.410 0.191 2.750
H -2.301 -1.329 2.892
H -0.535 -1.351 2.730
H -1.828 -2.353 -0.502
H -2.277 -2.816 0.993

Product (Å), at -5.8 kcal/mol:
C 3.296 -0.562 -0.638
N 1.986 -0.097 -0.256
N 1.661 1.125 -0.644
C 0.431 1.554 -0.591
C 0.164 2.970 -0.995
N -0.723 0.840 -0.250
N -0.562 -0.329 0.194
C -1.840 -0.985 0.493
C -1.949 -1.138 1.997
N -1.786 -2.296 -0.129
H 3.375 -0.720 -1.715
H 4.042 0.170 -0.337
H 3.491 -1.502 -0.128
H 1.230 -0.733 -0.018
H -0.601 3.010 -1.769
H -0.200 3.553 -0.149
H 1.078 3.423 -1.367
H -2.640 -0.340 0.116
H -1.939 -0.162 2.477
H -2.880 -1.641 2.257
H -1.114 -1.730 2.367
H -1.851 -2.212 -1.135
H -2.568 -2.859 0.178

Bond lengths, start to saddle to product (Å; atoms in order): C4–H14 1.09, 1.57, 2.49; N2–H14 2.31, 1.25, 1.02